Isomers by computed energy, kcal/mol (electronic energies, gas phase; best shapes found; from a machine-learned potential, ±0.7 kcal/mol)

| isomer | energy |
|---|---|
| CC(C)(C)C1=CC(P)=NC1 | 0.0 |
| C=NC(=P)C(=C)C(C)(C)C | 25.7 |
| C=N[C@]12C[C@@]1(C(C)(C)C)P2 | 38.6 |
| C=NC1(P)C=C1C(C)(C)C | 55.1 |
| CN1PC12C=C2C(C)(C)C | 62.0 |

| isomer | energy |
|---|---|
| O=C(COc1ccccc1)CC(O)O | 0.0 |
| O/C(=C\C(O)O)COc1ccccc1 | 10.7 |
| O/C(=C/Oc1ccccc1)CC(O)O | 11.6 |

| isomer | energy |
|---|---|
| C#CC(O)CC(=O)CCCl | 0.0 |
| C#CC(O)/C=C(/O)CCCl | 12.8 |
| OC1=C=COC(CCCl)C1 | 14.9 |
| OC1(CCCl)CC=C=CO1 | 19.3 |
| C=C(CCCl)OC=C=CO | 19.7 |

| isomer | energy |
|---|---|
| N#CC(O)CC(=O)CC1CC1 | 0.0 |
| N#CC(O)C/C(O)=C/C1CC1 | 10.2 |
| N=C1[C@H](C(=O)CC2CC2)[C@H]1O | 40.0 |